Addition: 10 computed examples (electronic energies, gas phase; relative to separate molecules; closed-shell steps only; machine-learned potential)

reaction energy, barrier in kJ/mol
NC1=CCOC1.O=C=CC(=S)Cl | [NH2+]=C1COCC1C(=O)/C=C(/[S-])Cl | -14 ± 4 | 14 ± 4
NC1=CCOC1.O=C=CC(=S)Cl | N=C1COC[C@@H]1[C@@](S)(Cl)C=C=O | -60 ± 4 | 50 ± 4
C=C1PCC1=S.CSSNC=S | CSSNC(S)CC1=PCC1=S | -81 ± 4 | 96 ± 4
FC1=CC2CN12.OC1NC=C1P | O[C@@H]1N=C[C@]1(P)[C@@H]1[C@H]2CN2[C@H]1F | -177 ± 4 | 115 ± 4
OC1CC=N1.SC(Cl)C#CBr | OC1=N[C@@H](/C(=C/Br)[C@H](S)Cl)C1 | -261 ± 3 | 137 ± 3
C=C(C)ONC.C=CC(S)NC | CNOC(C)CC/C=C(\S)NC | -115 ± 4 | 148 ± 4
CB(S)C=O.S=C1CC=C1S | CB(S)[C@@H](O)[C@@]1(S)C=CC1=S | -73 ± 3 | 156 ± 3
CC(=N)CCF.NC#CCCCl | N=C(CCF)CC([C]N)CCCl | -17 ± 4 | 212 ± 9
C=CC(=O)F.CC(C=O)CBr | CC(CBr)C(=O)C/C=C(\O)F | -29 ± 3 | 212 ± 4
C1CNOC1.NCN=C=O | NCNC(=O)C1CCNO1 | -98 ± 3 | 312 ± 3